Computed reactions and their energies (electronic energies, gas phase; products apart; closed-shell steps only; from a machine-learned potential, ±1.2 kJ/mol)

CC1CC=CCC1

| product | reaction energy (kJ/mol) | kind |
|---|---|---|
| C=CC.C=CC=C | 183 | retro-[4+2] cycloaddition |
| C=CCCCC=C | 103 |  |
| C=CCC/C=C/C | 93 |  |
| C=CCC/C=C\C | 99 |  |
| C=C/C=C\C(C)C | 77 |  |
| C1C[C@@H]2CC[C@H]1C2 | -24 |  |